Isomers, calculated energies in kcal/mol (electronic energies, gas phase; best shapes found; from a machine-learned potential, ±0.5 kcal/mol)

CC(=O)SCCCl  0
CC(=O)SC(C)Cl  1
CC1(Cl)OCCS1  9
CC(=S)OCCCl  14
C=C(O)SCCCl  21